Calculated reaction path (electronic energies, gas phase; machine-learned potential, ±3 kJ/mol)

C[C@@H]1C(=N)[C@H](C)NC1=S → C[C@@H]1C(=N)[C@H](C)N=C1S ([1,3] hydrogen shift)

Start (Å)
C -1.688 -0.848 -1.317
C -0.251 -0.368 -1.215
N 0.608 -1.319 -0.530
C 1.342 -0.850 0.494
S 2.382 -1.735 1.402
C 1.040 0.627 0.644
C 0.704 1.052 2.065
C -0.080 0.869 -0.344
N -0.758 1.939 -0.372
H -2.303 -0.102 -1.820
H -1.745 -1.769 -1.896
H -2.098 -1.030 -0.325
H 0.141 -0.161 -2.215
H 0.699 -2.282 -0.808
H 1.927 1.172 0.306
H 1.555 0.870 2.717
H -0.146 0.481 2.438
H 0.444 2.107 2.076
H -1.475 1.905 -1.096

Saddle point (Å), 166 kJ/mol above the start
C -1.704 -0.849 -1.335
C -0.272 -0.360 -1.237
N 0.598 -1.318 -0.545
C 1.276 -0.779 0.428
S 2.251 -1.965 1.163
C 1.021 0.681 0.619
C 0.670 1.089 2.043
C -0.105 0.901 -0.382
N -0.788 1.966 -0.411
H -2.328 -0.109 -1.836
H -1.747 -1.771 -1.911
H -2.111 -1.035 -0.343
H 0.127 -0.178 -2.240
H 1.279 -2.439 -0.142
H 1.905 1.234 0.289
H 1.515 0.917 2.707
H -0.177 0.510 2.407
H 0.401 2.142 2.062
H -1.509 1.922 -1.130

Product (Å), +41 kJ/mol from the start
C -1.804 -0.675 -1.406
C -0.348 -0.258 -1.293
N 0.465 -1.336 -0.710
C 1.147 -0.862 0.257
S 2.245 -1.822 1.225
C 0.992 0.606 0.568
C 0.687 0.942 2.021
C -0.130 0.949 -0.390
N -0.759 2.049 -0.344
H -2.395 0.110 -1.879
H -1.885 -1.576 -2.009
H -2.217 -0.876 -0.419
H 0.046 -0.045 -2.291
H 2.027 -2.947 0.533
H 1.901 1.131 0.258
H 1.544 0.732 2.660
H -0.160 0.357 2.378
H 0.434 1.996 2.100
H -1.488 2.078 -1.056

Bond lengths, start to saddle to product (Å; atoms in order): N3–H14 1.01, 1.37, 2.57; S5–H14 2.83, 1.70, 1.34